Easiest reactions found, calculated (electronic energies, gas phase; products apart; machine-learned potential, ±0.6 kcal/mol)

From CC#CCC(N)=C(N)N
* C/C=C1\CC1(N)C(=N)N, barrier 44 kcal/mol   ΔE = -3 kcal/mol
* C#CC.C=C(N)C(=N)N, barrier 52 kcal/mol   ΔE = +12 kcal/mol